Computed reactions, easiest found (gas phase, no zero-point energy; reactants and products apart; from a machine-learned potential)

CCCCSF.NCOC1C=C1
  CCCCSNCOC1C=C1.F   Ea = 167 ± 4 kJ/mol, ΔE = -50 ± 4 kJ/mol
  CC[C@H](CSF)[C@H]1C[C@@H]1OCN   Ea = 356 ± 4 kJ/mol, ΔE = -185 ± 4 kJ/mol  (addition)
CCN(S)C(C)(S)OC
  CC[NH+]([S-])C(C)(S)OC   Ea = 146 ± 3 kJ/mol, ΔE = +33 ± 3 kJ/mol
  CCNS.COC(C)=S   Ea = 147 ± 3 kJ/mol, ΔE = +14 ± 3 kJ/mol
  CCN(S)C(C)=S.CO   Ea = 148 ± 3 kJ/mol, ΔE = +8 ± 3 kJ/mol  (loss of methanol)
  CC(=O)S.CCN(C)S   Ea = 285 ± 3 kJ/mol, ΔE = -16 ± 3 kJ/mol
  C.CCN(S)C(=S)OC   Ea = 319 ± 3 kJ/mol, ΔE = -11 ± 3 kJ/mol  (loss of methane)
  C=C.COC(C)(S)NS   Ea = 331 ± 3 kJ/mol, ΔE = +88 ± 3 kJ/mol  (loss of ethylene)
  CC(C)N(S)C(C)(O)S   Ea = 450 ± 9 kJ/mol, ΔE = -49 ± 3 kJ/mol
CC(O)(F)C1CC1
  CC(=O)C1CC1.F   Ea = 162 ± 2 kJ/mol, ΔE = +32 ± 2 kJ/mol  (loss of hydrogen fluoride)
  C=C(O)C1CC1.F   Ea = 230 ± 2 kJ/mol, ΔE = +88 ± 2 kJ/mol  (loss of hydrogen fluoride)
  CC(O)=C1CC1.F   Ea = 254 ± 2 kJ/mol, ΔE = +128 ± 2 kJ/mol  (loss of hydrogen fluoride)
  C1CC1.CC(=O)F   Ea = 316 ± 2 kJ/mol, ΔE = +35 ± 2 kJ/mol
  C=C(F)C1CC1.O   Ea = 323 ± 2 kJ/mol, ΔE = +100 ± 2 kJ/mol  (loss of water)
  C.O=C(F)C1CC1   Ea = 357 ± 2 kJ/mol, ΔE = +12 ± 2 kJ/mol  (loss of methane)
  CC(F)=C1CC1.O   Ea = 358 ± 2 kJ/mol, ΔE = +143 ± 2 kJ/mol  (loss of water)